Computed reactant, transition state and product (electronic energies, gas phase; from a machine-learned potential, ±0.8 kcal/mol)

O=C[C@@H]1C[C@H]1[C@H]1CO1 → O=C=CCCC1CO1

Start (Å)
C -0.081 0.698 -1.075
C -0.965 0.879 0.142
C -0.287 -0.445 -0.152
C -2.417 0.954 -0.086
O -3.187 1.619 0.566
C 0.810 -0.874 0.759
C 2.175 -1.067 0.273
O 1.816 0.102 1.018
H 0.868 1.210 -1.034
H -0.565 0.665 -2.039
H -0.575 1.468 0.959
H -0.935 -1.243 -0.492
H -2.782 0.337 -0.932
H 0.500 -1.427 1.640
H 2.840 -1.747 0.788
H 2.383 -0.887 -0.775

Saddle point (Å), 60.1 kcal/mol above the start
C -0.138 0.730 -1.185
C -0.810 1.647 -0.214
C -0.376 -0.599 -0.573
C -1.842 1.010 0.474
O -2.544 1.263 1.434
C 0.413 -1.036 0.591
C 1.877 -1.193 0.488
O 1.292 -0.081 1.162
H 0.934 0.954 -1.145
H -0.464 0.808 -2.220
H -0.512 2.669 -0.027
H -0.887 -1.388 -1.114
H -1.986 -0.011 -0.094
H -0.101 -1.663 1.312
H 2.381 -1.909 1.124
H 2.360 -0.955 -0.451

Product (Å), -0.3 kcal/mol from the start
C -0.145 0.614 -1.182
C -0.674 1.803 -0.418
C -0.618 -0.751 -0.691
C -0.962 1.858 0.865
O -1.271 1.975 1.979
C 0.076 -1.281 0.536
C 1.498 -1.082 0.808
O 0.505 -0.331 1.517
H 0.945 0.639 -1.232
H -0.490 0.729 -2.210
H -0.847 2.736 -0.936
H -0.476 -1.489 -1.484
H -1.691 -0.704 -0.494
H -0.382 -2.163 0.972
H 2.028 -1.809 1.409
H 2.103 -0.499 0.127

Changing bonds at start, saddle and product (Å; atoms numbered as listed): C2–C3 1.52, 2.32, 2.57; C4–H13 1.11, 1.18, 2.99; C3–H13 2.73, 1.78, 1.09


CC1=C(F)O[C@@](O)(F)N[C@H]1F → C[C@@H](C(=O)F)[C@H](F)NC(=O)F

Start (Å)
C -0.664 -0.555 2.189
C -0.227 -0.318 0.779
C 0.818 -0.915 0.216
F 1.569 -1.809 0.836
O 1.303 -0.722 -1.028
C 0.759 0.436 -1.666
O 1.417 1.550 -1.239
F 0.989 0.192 -2.969
N -0.623 0.622 -1.466
C -0.975 0.675 -0.054
F -2.324 0.393 0.004
H -1.676 -0.956 2.210
H -0.669 0.378 2.753
H -0.002 -1.255 2.690
H 2.356 1.343 -1.209
H -1.126 -0.146 -1.895
H -0.847 1.692 0.317

Saddle point (Å), 23.6 kcal/mol above the start
C -0.127 -0.222 2.185
C 0.003 -0.215 0.685
C 0.704 -1.188 -0.013
F 1.362 -2.089 0.744
O 0.892 -1.275 -1.241
C 0.583 0.676 -1.839
O 1.526 1.198 -1.143
F 0.836 0.530 -3.093
N -0.695 0.737 -1.487
C -1.023 0.543 -0.058
F -2.257 -0.109 -0.121
H -0.964 -0.836 2.525
H -0.293 0.789 2.558
H 0.776 -0.604 2.652
H 1.299 0.949 -0.191
H -1.309 0.211 -2.095
H -1.234 1.509 0.399

Product (Å), -34.0 kcal/mol from the start
C -0.360 -0.283 2.152
C 0.246 -0.442 0.760
C -0.001 -1.811 0.180
F 0.246 -2.771 1.085
O -0.330 -2.101 -0.921
C 0.517 1.701 -2.197
O 0.506 2.826 -1.821
F 0.816 1.373 -3.464
N 0.291 0.568 -1.484
C -0.242 0.658 -0.173
F -1.628 0.605 -0.213
H -1.440 -0.398 2.119
H -0.133 0.711 2.533
H 0.054 -1.018 2.837
H 1.334 -0.346 0.830
H 0.177 -0.300 -1.982
H 0.030 1.632 0.228

Changing bonds at start, saddle and product (Å; atoms numbered as listed): O5–C6 1.43, 2.06, 4.10; O7–H15 0.96, 1.01, 4.22; C2–H15 3.66, 1.95, 1.09